Lowest calculated barriers found (gas phase, electronic energies; products apart)

Start: CC[C@]1(C)[C@H](O)O[SiH2]P1O

| product | barrier (kcal/mol) | reaction energy (kcal/mol) |
|---|---|---|
| CCC(C)(C=O)P(O)[SiH2]O | 50 ± 1 | 5 ± 1 |
| C/C=C(\C)C(O)O[SiH2]PO | 56 ± 1 | 26 ± 1 |
| CC[C@]1(C)[C@H](O)O[SiH-]P1[OH2+] | 69 ± 1 | 67 ± 1 |
| CCC(C)P(O)[SiH2]OC=O | 88 ± 1 | -1 ± 1 |


Start: C#CC1(C)CC(Cl)(Cl)O1

| product | barrier (kcal/mol) | reaction energy (kcal/mol) |
|---|---|---|
| C#CC(=C)C.O=C(Cl)Cl | 44 ± 1 | 0 ± 1 |
| C#CC1(C)C=C(Cl)O1.Cl | 46 ± 1 | 25 ± 1 |
| CC(=C=CCl)CC(=O)Cl | 46 ± 1 | -26 ± 1 |
| C#CC(C)=O.C=C(Cl)Cl | 70 ± 2 | 11 ± 1 |
| C#CC1(C)[CH-]C(Cl)(Cl)[OH+]1 | 97 ± 1 | 83 ± 1 |